Calculated reactions and barriers (electronic energies, gas phase; reactants and products apart; closed-shell steps only; from a machine-learned potential)

CC(=N)C(=[C:1]=N)[S:2][CH2:3]C#[C:4]O>>CC(=N)C([C:1](=N)[C:4](O)=C=[CH2:3])=[S:2]
broken S2-C3; formed C1-C4
reaction energy -16 ± 1 kcal/mol   Ea = 20 ± 1 kcal/mol

CC(=N)[C:1](SC[C:3]#C[OH:4])=[C:2]=N>>CC(=N)[CH:1]1SC[C:3](=C=[O:4])[C:2]1=N
broken O4-H5; formed C1-H5, C2-C3
reaction energy -51 ± 1 kcal/mol   Ea = 49 ± 1 kcal/mol

CC(C(=C=[NH:2])SCC#CO)=[NH:1]>>C/C(=C(/C#[N:2])SCC#CO)[NH2:1]
broken N2-H3; formed N1-H3
reaction energy -23 ± 1 kcal/mol   Ea = 50 ± 1 kcal/mol

CC(=N)[C:1](SCC#CO)=[C:2]=[NH:3]>>CC(=N)[C:1]1(SCC#CO)[CH:2]=[N:3]1
broken N3-H4; formed C1-N3, C2-H4
reaction energy 23 ± 1 kcal/mol   Ea = 64 ± 1 kcal/mol

CC[CH2:1][NH:2][O:3]C>>CC[CH:1]=[NH:2].C[OH:3]
broken C1-H4, N2-O3; formed O3-H4
reaction energy -21 ± 1 kcal/mol   Ea = 60 ± 1 kcal/mol

CO[NH:3][CH2:2][CH2:1]C>>CO[NH2:3].C[CH:1]=[CH2:2]
broken C1-H4, C2-N3; formed N3-H4
reaction energy 21 ± 1 kcal/mol   Ea = 74 ± 1 kcal/mol

C[CH2:1][CH2:2][NH:3][O:4]C>>C[CH2:1][NH:3][CH2:2][O:4]C
broken C1-C2, N3-O4; formed C1-N3, C2-O4
reaction energy -29 ± 1 kcal/mol   Ea = 87 ± 1 kcal/mol

CC(N)(Br)[CH:2]=[O:3].N=CS[OH:1]>>C[C@](N)(Br)[C@@H:2]([O:1]SC=N)[OH:3]
broken O1-H4; formed O1-C2, H4-O3
reaction energy -13 ± 1 kcal/mol   Ea = 40 ± 1 kcal/mol

C[Si@@:1]12N[C@@H:3]1[CH2:2]2>>C/[Si-:1]=[NH+]\[CH:3]=[CH2:2]
broken Si1-C2, Si1-C3
reaction energy -15 ± 1 kcal/mol   Ea = 6 ± 1 kcal/mol

C1[Si@:2]2([CH3:1])N[C@H:3]12>>C1[Si-:2]=[NH+][CH:3]1[CH3:1]
broken C1-Si2, Si2-C3; formed C1-C3
reaction energy -17 ± 1 kcal/mol   Ea = 32 ± 1 kcal/mol

C1[Si@:2]2([CH3:1])N[C@H:3]12>>C1[Si:2]2=[C:3]1N2.[CH4:1]
broken C1-Si2, C3-H4; formed C1-H4
reaction energy 42 ± 1 kcal/mol   Ea = 59 ± 1 kcal/mol

CCNC[C:2](=[CH2:1])[Br:3]>>CCNC[C:2]#[CH:1].[BrH:3]
broken C1-H4, C2-Br3; formed Br3-H4
reaction energy 32 ± 1 kcal/mol   Ea = 69 ± 1 kcal/mol

C=C(Br)C[NH:1][CH2:2][CH3:3]>>C=C(Br)C[NH2:1].[CH2:2]=[CH2:3]
broken N1-C2, C3-H4; formed N1-H4
reaction energy 19 ± 1 kcal/mol   Ea = 71 ± 1 kcal/mol

Br[C:2](CNC[CH3:3])=[CH2:1]>>Br[C:2]1([CH3:1])CNC[CH2:3]1
broken C3-H4; formed C1-H4, C2-C3
reaction energy -21 ± 1 kcal/mol   Ea = 73 ± 2 kcal/mol

BrC(=[CH2:1])[CH2:2][NH:3][CH2:4][CH3:5]>>BrC([CH2:1][CH3:5])=[CH2:2].[NH:3]=[CH2:4]
broken C2-N3, C4-C5; formed C1-C5
reaction energy 15 ± 1 kcal/mol   Ea = 83 ± 1 kcal/mol

C=C(Br)C[NH:1][CH2:2][CH3:3]>>C=C(Br)C[N:1]=[CH2:2].[CH4:3]
broken N1-H4, C2-C3; formed C3-H4
reaction energy 17 ± 1 kcal/mol   Ea = 88 ± 2 kcal/mol

C#CC(=C=C)C(=S)[CH:1]1[CH2:2][S:3]1>>C#CC(=C=C)C(=S)/[CH:1]=[CH:2]/[SH:3]
broken C1-S3, C2-H4; formed S3-H4
reaction energy -1 ± 1 kcal/mol   Ea = 47 ± 2 kcal/mol

C#CC(=C=C)C(=S)[CH:1]1[CH2:2][S:3]1>>C#CC(=C=C)C(=S)[C:1](=[CH2:2])[SH:3]
broken C1-H4, C2-S3; formed S3-H4
reaction energy 4 ± 1 kcal/mol   Ea = 61 ± 2 kcal/mol

CO[C:1](F)([OH:2])[C:3](=O)[Cl:4]>>CO[C:1](F)=[O:2].[ClH:4].[O+]#[C-:3]
broken C1-C3, O2-H5, C3-Cl4; formed Cl4-H5
reaction energy -1 ± 1 kcal/mol   Ea = 32 ± 1 kcal/mol

CO[C:1](C(=O)Cl)([OH:2])[F:3]>>CO[C:1](C(=O)Cl)=[O:2].[FH:3]
broken C1-F3, O2-H4; formed F3-H4
reaction energy 2 ± 1 kcal/mol   Ea = 35 ± 1 kcal/mol

C[O:1][C:2](F)(C(=O)Cl)[OH:3]>>C[OH:1].O=C(Cl)[C:2](F)=[O:3]
broken O1-C2, O3-H4; formed O1-H4
reaction energy 15 ± 1 kcal/mol   Ea = 45 ± 1 kcal/mol

COC(F)([OH:1])[C:2](Cl)=[O:3]>>CO[C@]1(F)[O:1][C@@:2]1(Cl)[OH:3]
broken O1-H4; formed O1-C2, O3-H4
reaction energy 30 ± 1 kcal/mol   Ea = 49 ± 1 kcal/mol

O=[C:2](C(O)(F)O[CH3:1])[Cl:3]>>O=[C:2]1C(O)(F)O[CH2:1]1.[ClH:3]
broken C1-H4, C2-Cl3; formed C1-C2, Cl3-H4
reaction energy 23 ± 1 kcal/mol   Ea = 66 ± 1 kcal/mol

O[C:3](F)(C(Cl)=[O:4])[O:2][CH3:1]>>O/[C:3](F)=C(/Cl)[OH:4].[CH2:1]=[O:2]
broken C1-H5, O2-C3; formed O4-H5
reaction energy 44 ± 1 kcal/mol   Ea = 72 ± 1 kcal/mol

C/C=[N:1]/[CH:2]1C[SiH2:3][NH:4]1>>C/C=[N:1]\[SiH2:3]C[CH:2]=[NH:4]
broken N1-C2, Si3-N4; formed N1-Si3
reaction energy -3 ± 1 kcal/mol   Ea = 45 ± 1 kcal/mol

C/[CH:1]=N/[CH:2]1C[SiH2:3][NH:4]1>>C[CH2:1]/N=[CH:2]\C[SiH:3]=[NH:4]
broken C2-N4, Si3-H5; formed C1-H5
reaction energy 17 ± 1 kcal/mol   Ea = 57 ± 1 kcal/mol

C(=N\[CH:2]1C[SiH2][NH:3]1)/[CH3:1]>>C(/N=[CH:2]/C[SiH2][NH2:3])=[CH2:1]
broken C1-H4, C2-N3; formed N3-H4
reaction energy -7 ± 1 kcal/mol   Ea = 67 ± 1 kcal/mol

C(/[CH3:1])=[N:2]\C1C[SiH2]N1>>C(=[CH2:1])[NH:2]C1C[SiH2]N1
broken C1-H3; formed N2-H3
reaction energy 4 ± 1 kcal/mol   Ea = 68 ± 1 kcal/mol

C[CH:2]1C=CPC1.O=C=NS[C:1]#CN=O>>C[C@@:2]1([C@@H:1](C#[N+][O-])SN=C=O)C=CPC1
broken C2-H3; formed C1-C2, C1-H3
reaction energy -54 ± 1 kcal/mol   Ea = 8 ± 1 kcal/mol

CC1C[PH:4]C=[CH:3]1.O=NC#CSN=[C:1]=[O:2]>>C[C@@H]1C[P:4]=C[C@@H:3]1/[C:1](=N\SC#CN=O)[OH:2]
broken P4-H5; formed C1-C3, O2-H5
reaction energy -15 ± 1 kcal/mol   Ea = 33 ± 1 kcal/mol

[C]1[C@H:1]2[SiH2][C@H:4]2[CH2:3][O:2]1>>C(=[CH:1][SiH2][CH:4]=[CH2:3])=[O:2]
broken C1-C4, O2-C3
reaction energy -60 ± 1 kcal/mol   Ea = 8 ± 1 kcal/mol

C1O[C:1][C@@H]2[C@H]1[SiH2:2]2>>C1[O+]=[CH:1][C@H]2[C@H]1[SiH-:2]2
broken Si2-H3; formed C1-H3
reaction energy -26 ± 1 kcal/mol   Ea = 25 ± 1 kcal/mol

[SiH2]1[C@@H:1]2[C:2][O:3][CH2:4][C@H:5]12>>[C-:2]#[O+:3].[SiH2]1[CH:1]=[C:5]1[CH3:4]
broken C1-C2, O3-C4, C5-H6; formed C4-H6
reaction energy -32 ± 1 kcal/mol   Ea = 49 ± 1 kcal/mol

C1=C[NH:3]O[CH:2]1[Cl:1]>>[ClH:1].c1c[n:3]o[cH:2]1
broken Cl1-C2, N3-H4; formed Cl1-H4
reaction energy -13 ± 1 kcal/mol   Ea = 20 ± 1 kcal/mol

C1=[CH:3][CH:2]([Cl:1])[O:5][NH:4]1>>C([CH:3]([Cl:1])[CH:2]=[O:5])=[NH:4]
broken Cl1-C2, N4-O5; formed Cl1-C3
reaction energy -30 ± 1 kcal/mol   Ea = 38 ± 1 kcal/mol

Cl[CH:1]1[CH:2]=C[NH:3][O:4]1>>Cl[C:1]([CH2:2]C=[NH:3])=[O:4]
broken C1-H5, N3-O4; formed C2-H5
reaction energy -44 ± 1 kcal/mol   Ea = 41 ± 2 kcal/mol

C1CC1C[SiH3:1].CC1(N)C=[C:2]1[OH:3]>>C1CC1C[SiH2:1][OH:3].CC1(N)C=[CH:2]1
broken Si1-H4, C2-O3; formed Si1-O3, H4-C2
reaction energy -38 ± 1 kcal/mol   Ea = 50 ± 1 kcal/mol